Computed reactant, transition state and product (electronic energies, gas phase; from a machine-learned potential, ±3 kJ/mol)

COCC(NP(C)C)C(=O)O → COCCNP(C)C.O=C=O (loss of carbon dioxide)

Start (Å)
N -1.0 0.3 0.3
C -0.0 0.3 1.4
C -0.1 1.7 2.0
O -0.8 2.0 3.0
O 0.6 2.7 1.4
P -1.7 -1.2 -0.1
C -3.2 -0.6 -0.9
C -0.9 -1.8 -1.6
C 1.4 -0.1 1.0
O 1.8 0.7 -0.0
C 3.2 0.4 -0.4
H -0.7 0.8 -0.5
H -0.4 -0.4 2.2
H 1.1 2.2 0.7
H -3.9 -0.1 -0.1
H -3.8 -1.4 -1.3
H -3.0 0.1 -1.7
H 0.1 -2.1 -1.4
H -1.4 -2.6 -2.1
H -0.8 -1.0 -2.4
H 1.4 -1.2 0.7
H 2.0 -0.0 1.9
H 3.2 -0.6 -0.7
H 3.8 0.6 0.4
H 3.4 1.1 -1.2

Saddle point (Å), 320 kJ/mol above the start
N -0.9 0.3 0.2
C 0.1 0.4 1.3
C -0.4 2.0 2.2
O -1.4 1.9 2.8
O 0.6 2.8 2.0
P -1.6 -1.2 -0.0
C -3.2 -0.6 -0.7
C -0.9 -1.8 -1.6
C 1.5 -0.0 0.9
O 1.9 0.8 -0.2
C 3.2 0.4 -0.7
H -0.6 0.8 -0.6
H -0.2 -0.2 2.1
H 0.7 1.7 1.4
H -3.8 -0.1 0.1
H -3.8 -1.5 -1.1
H -3.1 0.1 -1.5
H 0.2 -2.1 -1.4
H -1.4 -2.7 -2.0
H -0.9 -1.0 -2.4
H 1.5 -1.1 0.6
H 2.2 0.1 1.7
H 3.2 -0.6 -1.0
H 4.0 0.6 0.1
H 3.4 1.1 -1.5

Product (Å), -47 kJ/mol from the start
N -0.5 0.5 0.5
C 0.7 0.4 1.3
C -1.8 2.6 2.2
O -2.7 2.0 2.4
O -0.8 3.3 2.0
P -1.4 -0.9 0.3
C -3.0 -0.1 -0.3
C -0.9 -1.5 -1.4
C 1.8 -0.4 0.7
O 2.1 0.3 -0.5
C 3.2 -0.4 -1.3
H -0.3 1.0 -0.3
H 0.5 -0.2 2.3
H 1.1 1.4 1.6
H -3.5 0.4 0.5
H -3.7 -0.9 -0.7
H -2.8 0.6 -1.1
H 0.1 -1.9 -1.3
H -1.6 -2.3 -1.7
H -0.8 -0.7 -2.1
H 1.5 -1.4 0.5
H 2.7 -0.4 1.3
H 2.9 -1.4 -1.5
H 4.1 -0.4 -0.7
H 3.3 0.2 -2.2

Bond lengths, start to saddle to product (Å; atoms in order): C2–C3 1.53, 1.95, 3.46; O5–H14 0.97, 1.27, 2.70; C2–H14 2.37, 1.44, 1.09